Computed reactant, transition state and product (gas phase, no zero-point energy; ±2 kJ/mol)

C=C(C)C/C=C/CC → CC[C@H]1C=C[C@@H](C)C1

Start (Å)
C -2.160 -0.380 -1.651
C -1.545 0.654 -1.073
C -0.786 1.678 -1.865
C -1.578 0.857 0.416
C -0.288 0.520 1.121
C 0.718 -0.179 0.598
C 1.977 -0.534 1.325
C 2.191 -2.044 1.392
H -2.712 -1.103 -1.067
H -2.125 -0.527 -2.723
H -0.785 1.440 -2.926
H 0.246 1.747 -1.519
H -1.233 2.665 -1.731
H -2.386 0.262 0.850
H -1.825 1.902 0.628
H -0.203 0.875 2.144
H 0.629 -0.546 -0.421
H 1.952 -0.113 2.331
H 2.829 -0.079 0.812
H 1.381 -2.525 1.939
H 3.131 -2.289 1.885
H 2.216 -2.473 0.390

Saddle point (Å), 279 kJ/mol above the start
C -0.561 0.008 -2.165
C -1.007 1.069 -1.342
C -1.484 2.318 -2.058
C -0.702 1.295 0.082
C 0.084 0.516 0.966
C 0.856 -0.573 0.706
C 1.704 -1.225 1.750
C 1.147 -2.575 2.202
H -0.185 -0.921 -1.773
H -0.788 0.051 -3.218
H -1.975 2.065 -2.995
H -0.630 2.958 -2.273
H -2.183 2.884 -1.444
H -1.897 0.610 -0.709
H -1.224 2.145 0.500
H 0.097 0.882 1.989
H 0.869 -1.020 -0.276
H 1.797 -0.561 2.612
H 2.713 -1.371 1.355
H 0.167 -2.449 2.660
H 1.807 -3.048 2.928
H 1.034 -3.252 1.355

Product (Å), -65 kJ/mol from the start
C -0.710 -0.611 -0.632
C -1.391 0.768 -0.796
C -0.546 1.772 -1.578
C -1.592 1.210 0.629
C -0.957 0.425 1.501
C -0.216 -0.702 0.833
C 1.301 -0.562 0.985
C 2.060 -1.776 0.470
H -1.428 -1.405 -0.830
H 0.110 -0.733 -1.342
H -0.400 1.442 -2.607
H 0.435 1.887 -1.114
H -1.023 2.753 -1.602
H -2.349 0.660 -1.307
H -2.153 2.097 0.889
H -0.926 0.587 2.570
H -0.502 -1.662 1.273
H 1.540 -0.405 2.040
H 1.626 0.338 0.458
H 1.796 -2.667 1.042
H 3.137 -1.635 0.550
H 1.829 -1.975 -0.576

Bond lengths, start to saddle to product (Å; atoms in order): C4-H14 1.09, 1.59, 2.15; C1-C6 3.66, 3.25, 1.55; C2-H14 2.14, 1.18, 1.09


C/N=C(/C)C/C(C)=C\O → C/C=N/C.C=C(C)C=O

Start (Å)
C 1.959 -2.092 0.185
N 0.541 -2.084 0.530
C -0.071 -0.974 0.682
C -1.523 -1.012 1.059
C 0.524 0.409 0.496
C -0.240 1.245 -0.510
C -0.838 2.537 -0.045
C -0.392 0.844 -1.775
O 0.058 -0.325 -2.317
H 2.162 -1.629 -0.784
H 2.562 -1.578 0.935
H 2.288 -3.126 0.135
H -1.702 -0.395 1.942
H -1.824 -2.035 1.262
H -2.134 -0.605 0.253
H 0.496 0.915 1.464
H 1.570 0.339 0.203
H -0.076 3.201 0.367
H -1.338 3.057 -0.861
H -1.573 2.363 0.744
H -0.901 1.452 -2.510
H 0.257 -0.954 -1.617

Saddle point (Å), 239 kJ/mol above the start
C 1.982 -2.193 0.406
N 0.594 -2.069 0.809
C -0.100 -1.134 0.257
C -1.545 -0.982 0.640
C 0.737 0.592 0.266
C -0.100 1.443 -0.499
C -0.911 2.550 0.103
C -0.374 0.947 -1.768
O 0.120 -0.177 -2.132
H 2.192 -1.747 -0.570
H 2.619 -1.725 1.160
H 2.241 -3.249 0.373
H -1.641 -0.408 1.562
H -1.984 -1.965 0.796
H -2.100 -0.458 -0.138
H 0.802 0.777 1.334
H 1.666 0.277 -0.187
H -0.277 3.317 0.545
H -1.531 3.022 -0.658
H -1.575 2.178 0.887
H -1.136 1.411 -2.397
H 0.125 -0.857 -0.953

Product (Å), +52 kJ/mol from the start
C 1.954 -2.379 0.258
N 0.681 -1.940 0.799
C -0.294 -1.892 -0.011
C -1.651 -1.451 0.422
C 1.109 1.384 0.389
C 0.002 1.804 -0.232
C -0.967 2.794 0.337
C -0.318 1.254 -1.572
O 0.307 0.379 -2.131
H 1.916 -2.593 -0.815
H 2.701 -1.605 0.437
H 2.280 -3.270 0.793
H -1.644 -1.197 1.478
H -2.382 -2.241 0.243
H -1.972 -0.585 -0.159
H 1.381 1.746 1.370
H 1.751 0.659 -0.090
H -0.633 3.152 1.308
H -1.085 3.654 -0.323
H -1.954 2.346 0.462
H -1.206 1.697 -2.062
H -0.170 -2.162 -1.066

Bond lengths, start to saddle to product (Å; atoms in order): C3-C5 1.52, 1.92, 3.58; O9-H22 0.96, 1.36, 2.80; C3-H22 2.32, 1.26, 1.10